Computed reactions and their energies (gas phase, no zero-point energy; relative to separate molecules; products apart, ions in contact; closed-shell steps only)

reaction, reaction energy (kJ/mol)
C/C(S)=C(/O)OCBr -> C/C([SH2+])=C(/[O-])OCBr | 114 ± 2
C/C(S)=C(/O)OCBr -> CC(S)C(=O)OCBr | -97 ± 2
C/C(S)=C(/O)OCBr -> CC(=S)C(=O)OCBr.[H][H] | 67 ± 2
C/C(S)=C(/O)OCBr -> Br.OC1=C(S)CCO1 | -4 ± 2
CC1CNN(C)P1CC=O -> C=CO.CC1=PN(C)NC1 | 132 ± 3
CC1CNN(C)P1CC=O -> C=NP(CC=O)C(C)CN | -33 ± 3
CC1CNN(C)P1CC=O -> CNP(CC=O)C(C)C=N | -60 ± 3
CC1CNN(C)P1CC=O -> C[C@H]1CN2[C@@H](O)CP1N2C | -38 ± 3
CC1CNN(C)P1CC=O -> CC1CN(C=O)N(C)P1C | -66 ± 3
CC1CNN(C)P1CC=O -> C/C=P/CC=O.C/N=N/C | 158 ± 3
O=C1CC12OC2=S -> C=C=C=O.O=C=S | -201 ± 2
O=C1CC12OC2=S -> O=C1CC(=O)C1=S | -197 ± 9
CC=C=C(Br)C(O)(Cl)SC -> CC=C=C(Br)C(=O)SC.Cl | -26 ± 3
CC=C=C(Br)C(O)(Cl)SC -> CC=C=C(Br)C(=O)Cl.CS | 13 ± 3
CC=C=C(Br)C(O)(Cl)SC -> CCC#CBr.CSC(=O)Cl | 22 ± 3
CC=C=C(Br)C(O)(Cl)SC -> Br.C=CC#CC(O)(Cl)SC | 81 ± 3
CC=C=C(Br)C(O)(Cl)SC -> CC=C=CBr.CSC(=O)Cl | -2 ± 3
C/N=C/CC(C)(Cl)N(C)N -> CN/C=C/C(C)(Cl)N(C)N | 21 ± 3
C/N=C/CC(C)(Cl)N(C)N -> C=NC(C)(Cl)C/C=N/C.N | -29 ± 3
C[C@H]1C[C@@H](F)O1.NCCCN -> C[C@H](O)C[C@@H](F)NCCCN | -112 ± 3
OCC[C@]1(S)O[C@H]1S -> O=CC(=S)CCO.S | -8 ± 2
OCC[C@]1(S)O[C@H]1S -> OCCC(=S)C(O)S | -64 ± 2
OCC[C@]1(S)O[C@H]1S -> OCCC(O)(S)C=S | -50 ± 2
OCC[C@]1(S)O[C@H]1S -> OCCC(S)OC=S | -69 ± 2
OCC[C@]1(S)O[C@H]1S -> C=C[C@]1(S)O[C@H]1S.O | 51 ± 2
C1=CN=CC1.C[C@H]1N[C@]12CS2 -> C[C@@]1([C@@H]2C=NCC2)N[C@]12CS2 | -99 ± 3
C1=CN=CC1.C[C@H]1N[C@]12CS2 -> C[C@H]1N[C@@]12S[C@@H]2[C@@H]1C=NCC1 | -100 ± 3
C1=CN=CC1.C[C@H]1N[C@]12CS2 -> C1=N[C@H](C[C@H]2N[C@]23CS3)CC1 | -93 ± 3
C1=CN=CC1.C[C@H]1N[C@]12CS2 -> C[C@H]1N[C@@]12S[C@@H]2[C@H]1C=NCC1 | -100 ± 3
C1=CN=CC1.C[C@H]1N[C@]12CS2 -> C1=NCC[C@@H]1C[C@H]1N[C@]12CS2 | -82 ± 3
CC(C)OF.S=C(Br)C1CS1 -> CC(C)OS[C@](F)(Br)[C@H]1CS1 | -322 ± 3
CC(C)OF.S=C(Br)C1CS1 -> CC(C)OBr.FC(=S)C1CS1 | -189 ± 3
CC(C)OF.S=C(Br)C1CS1 -> CC(C)[O-].F.S=C(Br)C1C=[S+]1 | 23 ± 9
C=NC(=O)/N=C(/C)O -> C=N/C(O)=N/C(C)=O | 6 ± 2
CCC(Br)/C=C1\ONC=CS1 -> CCC(Br)/C=C([O-])/[S+]=C\C=N | -31 ± 9
CCC(Br)/C=C1\ONC=CS1 -> CC[C@H](Br)[C@@H]1C(=O)S[C@@H]1C=N | -215 ± 3
C[C@H](O)O[C@@H](O)S -> CC(O)O.OC=S | 29 ± 2
C[C@H](O)O[C@@H](O)S -> CC(O)OC=S.O | 40 ± 2
C[C@H](O)O[C@@H](O)S -> CC=O.OC(O)S | 58 ± 2